Calculated reactions (gas phase, electronic energies; from a machine-learned potential)

reactant: C=C[C:1]1=C[CH2:2]OC1/[N:3]=[CH:4]/CCl
product: C=C[C@:1]12C=[CH:2]O[C@H]1[N:3]2[CH2:4]CCl
bonds: broken C2–H5; formed C1–N3, C4–H5
barrier: 49 ± 1 kcal/mol

reactant: C=CC1=[CH:1]CO[CH:2]1/[N:3]=[CH:4]/CCl
product: C=CC1=[CH:2]OC[CH2:1]1.ClC[C:4]#[N:3]
bonds: broken C2–N3, C4–H5; formed C1–H5
barrier: 51 ± 1 kcal/mol

reactant: ClC/[CH:4]=N/[CH:3]1OCC=C1[CH:2]=[CH2:1]
product: ClC[C@H:4]1N=[C:3]2OCC=C2[C@H:2]1[CH3:1]
bonds: broken C3–H5; formed C1–H5, C2–C4
barrier: 74 ± 1 kcal/mol

reactant: C=[CH:1]C1=[CH:2]COC1/[N:3]=[CH:4]/CCl
product: C=[C:1]=C1[C@H]2OC[C@@H:2]1[C@@H:4](CCl)[NH:3]2
bonds: broken C1–H5; formed C2–C4, N3–H5
barrier: 77 ± 2 kcal/mol

reactant: C[C@H]([SiH3])[C@@H:1]1C(F)=CC=[C:2]1CCl
product: C[C@H]([SiH3])[C:1]1=C(F)C=C[C@@H:2]1CCl
bonds: broken C1–H3; formed C2–H3
barrier: 32 ± 1 kcal/mol

reactant: C[C@H]([SiH3])[C@H:1]1C(CCl)=CC=[C:2]1F
product: C[C@H]([SiH3])[C:1]1=C(CCl)C=C[C@H:2]1F
bonds: broken C1–H3; formed C2–H3
barrier: 33 ± 1 kcal/mol

reactant: C[C@H:1]([SiH3])[C@H:2]1C(CCl)=CC=[C:3]1F
product: C[C@H:1]([SiH3])[C@:3]1(F)C=CC(CCl)=[CH:2]1
bonds: broken C1–C2; formed C1–C3
barrier: 43 ± 1 kcal/mol

reactant: C[C@H:1]([SiH3])[C@@H:2]1C(F)=CC=[C:3]1CCl
product: C[C@H:1]([SiH3])[C@@:3]1(CCl)C=CC(F)=[CH:2]1
bonds: broken C1–C2; formed C1–C3
barrier: 46 ± 1 kcal/mol

reactant: FC1=C[CH:4]=C(CCl)[C@@H:3]1[C@@H:2]([SiH3])[CH3:1]
product: FC1=C[CH2:4]C(CCl)=[CH:3]1.[SiH3][CH:2]=[CH2:1]
bonds: broken C1–H5, C2–C3; formed C4–H5
barrier: 54 ± 1 kcal/mol

reactant: [SiH3][C@@:1]12O[C@@H:4]1[C@H:3](Cl)[O:2]2
product: [SiH3][C:1](O/[CH:4]=[CH:3]/Cl)=[O:2]
bonds: broken C1–C4, O2–C3
barrier: 41 ± 1 kcal/mol

reactant: [SiH3][C@:1]12O[C@@H:2]([Cl:3])[C@H:4]1O2
product: [SiH3][C:1]1([Cl:3])O[CH:2]=[CH:4]O1
bonds: broken C1–C4, C2–Cl3; formed C1–Cl3
barrier: 42 ± 1 kcal/mol

reactant: Cl[C@@H]1O[C@:2]2([SiH3:1])O[C@H:3]12
product: Cl[C@@H]1O[C:2]O[C@H:3]1[SiH3:1]
bonds: broken Si1–C2, C2–C3; formed Si1–C3
barrier: 44 ± 1 kcal/mol

reactant: [SiH3][C@:1]12[O:2][C@@H](Cl)[C@H:3]1[O:4]2
product: [SiH3][C:1]([C@H:3]1[C@H](Cl)[O:2]1)=[O:4]
bonds: broken C1–O2, C3–O4; formed O2–C3
barrier: 46 ± 1 kcal/mol

reactant: [SiH3][C@:1]12O[C@@H:2](Cl)[C@H:3]1[O:4]2
product: [SiH3][C@:1]1([CH:3]=[O:4])O[C@H:2]1Cl
bonds: broken C1–O4, C2–C3; formed C1–C2
barrier: 51 ± 2 kcal/mol

reactant: Cl[C@@H]1O[C@@:2]2([SiH3:1])[C@@H]1[O:3]2
product: Cl[C@@H]1O[C:2](=[SiH2:1])[C@@H]1[OH:3]
bonds: broken Si1–H4, C2–O3; formed O3–H4
barrier: 55 ± 1 kcal/mol

reactant: C[C@@H]1C(=C=S)[C@H:2]([Cl:3])[NH:1]1
product: CC1C(=C=S)[CH:2]=[N:1]1.[ClH:3]
bonds: broken N1–H4, C2–Cl3; formed Cl3–H4
barrier: 22 ± 1 kcal/mol

reactant: C[C@H]1N[C@@H:1]([Cl:2])C1=[C:3]=S
product: CC1N[CH:1]=C1[C:3](=S)[Cl:2]
bonds: broken C1–Cl2; formed Cl2–C3
barrier: 24 ± 1 kcal/mol

reactant: Cl[C@@H]1N[C@H:2]([CH3:1])[C:3]1=C=[S:4]
product: ClC(N[CH:2]=[CH2:1])[C:3]#C[SH:4]
bonds: broken C1–H5, C2–C3; formed S4–H5
barrier: 48 ± 1 kcal/mol

reactant: C[C@H:1]1[NH:2][C@@H:3](Cl)[C:4]1=C=S
product: C[CH:1]=[C:4]=C=S.Cl[CH:3]=[NH:2]
bonds: broken C1–N2, C3–C4
barrier: 52 ± 2 kcal/mol